Lowest calculated barriers found (electronic energies, gas phase; relative to separate molecules; closed-shell steps only; ±3 kJ/mol)

From C[C@H]1[BH2-][C@@H]1C=[NH2+].N=C1CNC1
  CC([BH2-]C=[NH2+])CN1CC(=N)C1   barrier 308 kJ/mol   ΔE -41 kJ/mol

* * *

From C=C(Cl)CN.C=C=C=C(F)Cl
  C=C(/C=C(/F)Cl)C/C(Cl)=C/N   barrier 114 kJ/mol   ΔE -233 kJ/mol  (addition)
  C=C1CC(Cl)(CN)/C1=C(/F)Cl   barrier 117 kJ/mol   ΔE -198 kJ/mol  ([2+2] cycloaddition)
  NC[C@]1(Cl)CC#C[C@](F)(Cl)C1   barrier 130 kJ/mol   ΔE -90 kJ/mol  ([4+2] cycloaddition)
  C#C/C(=C(\F)Cl)C(C)(Cl)CN   barrier 159 kJ/mol   ΔE -138 kJ/mol  (addition)